Loss of ethylene, calculated barrier and reaction energy (electronic energies, gas phase; products apart; closed-shell steps only)

(barrier, reaction energy; kcal/mol)
CCSC=O>>C=C.OC=S  56.2 ± 0.3  +29.5 ± 0.3
C=C(Cl)C(C)(C)C(=O)CC>>C=C.C=C(Cl)C(C)(C)C=O  85.7 ± 0.7  +32.4 ± 0.7
C=C(N)NSC(=O)NCC>>C=C.C=C(N)NSC(N)=O  85.8 ± 0.7  +22.3 ± 0.7
C=C1OCSN(CC)C1(O)Cl>>C=C.C=C1OCSNC1(O)Cl  78.9 ± 0.8  +19.4 ± 0.8
CCN([C@H](C)Cl)[C@](C)(N)O>>C=C.C[C@H](Cl)N[C@](C)(N)O  76.5 ± 0.7  +15.6 ± 0.7
C=C1NNCC1CC>>C=C.CC1=CCNN1  59.9 ± 0.6  +26.3 ± 0.6